Isomers by computed energy, kJ/mol (gas phase, electronic energies; best shapes found; from a machine-learned potential, ±3 kJ/mol)

CCCN/N=C/O < CC/C=N/NCO < CCC/N=N/CO
0, 2, 13

---

O=C(F)/C=C/C=S < O=C(F)/C=C\C=S < O=C(F)[C@H]1[C@@H]2S[C@@H]21 < O/C(F)=C\C1[C]S1
0, 7, 113, 267

---

CC/C=C(/C=C/N)C(N)=S < CC/C=C1\C(=S)NC1CN < CCCC(=C=S)C(=N)CN < CC/C=C(\C=S)C(=N)CN < CC/C=C1\C(S)=NC1CN < C/C=C/C1=C(S)NC1CN < CCC=C=C([S-])/[NH+]=C\CN
0, 56, 74, 76, 109, 132, 243

---

CC(=N)CC(N)(O)SN < C/C(N)=C/C(N)(O)SN < CC(=N)CC([NH3+])([O-])SN
0, 12, 77